Calculated reactions (electronic energies, gas phase; relative to separate molecules; closed-shell steps only)

C(=[CH2:3])[OH:4].C1NC1[CH:1]=[CH2:2] → C([CH2:3][CH2:2][CH2:1]C1CN1)=[O:4] (addition): broken O4-H5; formed C1-H5, C2-C3; Ea = 29.8 ± 0.6 kcal/mol

C=CC1C[NH:1]1.O[CH:3]=[CH2:2] → C=C[C@H]1C[N:1]1[C@@H:3](O)[CH3:2] (addition): broken N1-H4; formed N1-C3, H4-C2; Ea = 48.6 ± 0.6 kcal/mol

C([CH:2]1C[NH:1]1)=[CH2:3].O[CH:5]=[CH2:4] → O[CH:5]1[CH2:3]C=[CH:2]C[NH:1][CH2:4]1 (two become one): broken N1-C2; formed N1-C4, C3-C5; Ea = 53.6 ± 2.1 kcal/mol

C1NC1[CH:1]=[CH2:2].C=C[OH:3] → C=C[O:3][CH2:2][CH2:1]C1CN1 (addition): broken O3-H4; formed C1-H4, C2-O3; Ea = 55.3 ± 0.6 kcal/mol

OC1C[NH:1]1.O[CH:3]=[CH2:2] → O[C@H]1C[N:1]1[C@H:3](O)[CH3:2] (addition): broken N1-H4; formed N1-C3, H4-C2; Ea = 49.3 ± 0.5 kcal/mol

OC1C[NH:1]1.O[CH:3]=[CH2:2] → O[C@@H]1C[N:1]1[C@H:3](O)[CH3:2] (addition): broken N1-H4; formed N1-C3, H4-C2; Ea = 56.4 ± 0.5 kcal/mol

C1NC1[OH:1].O[CH:3]=[CH2:2] → O[CH2:3][CH2:2][O:1]C1CN1 (addition): broken O1-H4; formed O1-C2, H4-C3; Ea = 63.3 ± 0.5 kcal/mol

OC1C[NH:1]1.O[CH:3]=[CH2:2] → OC1C[N:1]1[CH2:2][CH2:3]O (addition): broken N1-H4; formed N1-C2, H4-C3; Ea = 67.5 ± 0.5 kcal/mol

COCC1C[NH:1]1.O[CH:3]=[CH2:2] → COC[C@H]1C[N:1]1[C@H:3](O)[CH3:2] (addition): broken N1-H4; formed N1-C3, H4-C2; Ea = 56.2 ± 0.6 kcal/mol

COCC1C[NH:1]1.O[CH:3]=[CH2:2] → COCC1C[N:1]1[CH2:2][CH2:3]O (addition): broken N1-H4; formed N1-C2, H4-C3; Ea = 86.8 ± 0.8 kcal/mol

C=[CH:3]O.COC[CH:2]1C[NH:1]1 → C=[C:3](O)[CH:2](COC)C[NH2:1] (two become one): broken N1-C2, C3-H4; formed N1-H4, C2-C3; Ea = 88.4 ± 0.7 kcal/mol